Computed reactions, easiest found (gas phase, electronic energies; reactants and products apart; closed-shell steps only; ±0.6 kcal/mol)

CC1=C[C@H](O)[C@H](F)CC1

| product | barrier (kcal/mol) | reaction energy (kcal/mol) | kind |
|---|---|---|---|
| CC1=CCC(F)C=C1.O | 65.9 | 12.9 | loss of water |
| C=C(C)CCC(F)C=O | 76.6 | 17.1 |  |
| CC1=C=CC(F)CC1.O | 88.8 | 54.7 | loss of water |

CNCC(=N)O.O=COC#CF

| product | barrier (kcal/mol) | reaction energy (kcal/mol) | kind |
|---|---|---|---|
| CNCC(=N)OC(O)OC#CF | 43.8 | -3.3 | addition |

COC1=N[C@H](C)[C@@H](O)C1

| product | barrier (kcal/mol) | reaction energy (kcal/mol) | kind |
|---|---|---|---|
| COC1=NC(C)C=C1.O | 63.6 | 9.7 | loss of water |
| COC1=[NH+][C@H](C)[C@@H]([O-])C1 | 66.4 | 47.6 | [1,4] hydrogen shift |
| C.COC1=CC(O)C=N1 | 85.4 | 32.3 | loss of methane |
| CC/N=C(\CC=O)OC | 86.4 | 12.8 |  |
| CO/C(C)=N/C(C)C=O | 87.1 | 9.5 |  |
| C/C=N\C(CC=O)OC | 95.9 | 23.8 |  |
| C=CC(C)/N=C(\O)OC | 104.3 | 12.5 |  |

B=C(F)C#N.CC/C(Cl)=C\F

| product | barrier (kcal/mol) | reaction energy (kcal/mol) | kind |
|---|---|---|---|
| C/C=C(\Cl)C(F)C1=C(F)BN1 | 33.3 | -44.5 |  |